Calculated start, saddle point and product (electronic energies, gas phase; from a machine-learned potential, ±0.8 kcal/mol)

C/C(=N/C#C/C=C/S)OC=O → CC(=O)N=C=C(C=O)/C=C/S ([1,5] shift of a group)

Reactant (Å):
C 1.2 2.0 2.8
C 0.7 1.1 1.8
N 1.2 0.1 1.3
C 0.7 -0.7 0.3
C 0.2 -1.4 -0.5
C -0.3 -2.3 -1.5
C -1.0 -1.8 -2.6
S -1.7 -2.8 -3.9
O -0.7 1.4 1.4
C -0.8 1.9 0.2
O 0.0 2.2 -0.6
H 2.2 1.6 3.1
H 0.6 2.0 3.7
H 1.3 3.0 2.4
H -0.1 -3.3 -1.4
H -1.2 -0.8 -2.7
H -1.2 -3.9 -3.5
H -1.9 2.0 0.0

Transition state (Å), 28 kcal/mol above it:
C 1.3 1.7 3.0
C 0.8 1.0 1.8
N 1.5 -0.0 1.4
C 1.0 -0.6 0.4
C 0.1 -0.8 -0.6
C -0.5 -1.7 -1.5
C -1.2 -1.2 -2.6
S -2.0 -2.2 -3.8
O -0.2 1.4 1.3
C -0.6 0.9 -0.4
O -0.2 1.7 -1.2
H 2.1 1.2 3.5
H 0.5 1.8 3.7
H 1.6 2.7 2.7
H -0.3 -2.7 -1.4
H -1.3 -0.2 -2.7
H -1.7 -3.4 -3.2
H -1.6 0.6 -0.2

Product (Å), at -12 kcal/mol:
C 1.2 0.2 3.3
C 0.6 1.3 2.4
N 1.0 1.1 1.1
C 0.3 0.8 0.1
C -0.3 0.5 -1.0
C -0.4 -0.9 -1.4
C -0.6 -1.3 -2.6
S -0.8 -3.0 -3.2
O -0.1 2.2 2.8
C -1.0 1.5 -1.7
O -0.9 2.7 -1.5
H 0.9 -0.8 2.9
H 0.8 0.3 4.3
H 2.3 0.3 3.3
H -0.3 -1.7 -0.6
H -0.7 -0.6 -3.4
H -0.7 -3.6 -2.0
H -1.8 1.2 -2.5

Bond lengths, start to saddle to product (Å; atoms in order): O9-C10 1.36, 1.82, 4.64; C5-C10 3.56, 1.84, 1.48